Loss of carbon monoxide, calculated (gas phase, no zero-point energy; products apart; closed-shell steps only; ±0.5 kcal/mol)

barrier, reaction energy in kcal/mol
- O=COC1=NCC1 → O=C1CCN1.[C-]#[O+]: 32.3, -14.4
- CC(C)C(C)(C)C(C)C=O → CCC(C)(C)C(C)C.[C-]#[O+]: 88.6, -1.2
- O=C1O[C@@H](F)[C@@H]1Cl → O=CC(F)Cl.[C-]#[O+]: 76.3, 10.7
- C[SiH]1CCCSC1=O → C[SiH]1CCCS1.[C-]#[O+]: 25.0, -12.5
- CC(O)(S)C(=S)C=O → CC(O)(S)[C]S.[C-]#[O+]: 62.0, 46.4
- O=COC1=NCC1 → CCN=C=O.[C-]#[O+]: 65.7, -23.7
- B[C@@H](C)N(C=O)[C@H](N)C=O → B[C@@H](C)N[C@H](N)C=O.[C-]#[O+]: 87.9, 18.6